Calculated barriers (gas phase, electronic energies; relative to separate molecules; closed-shell steps only)

reaction, barrier (kcal/mol)
C#CC1=CC1O.COC1=CNS1>>C=C(C1=C[C@H]1O)[C@@]1(OC)C=NS1  25 ± 1
C[C@H]1CC=C(CO)N(C)[C@@H]1C>>C[C@H]1CCC(C[O-])=[N+](C)[C@@H]1C  46 ± 1
C[C@H]1CC=C(CO)N(C)[C@@H]1C>>C=O.C[C@H]1CC=CN(C)[C@@H]1C  100 ± 1
C=C(O)/N=C/P.CNOC=O>>C/C(O)=N\C(P)CNOC=O  46 ± 1
[OH+]=CCc1ccncc1>>O=CCC1=CC=[N+]=CC1  14 ± 1
[OH+]=CCc1ccncc1>>OC[CH+]c1ccncc1  29 ± 1
[OH+]=CCc1ccncc1>>O/C=C\C1=CC=[N+]=CC1  49 ± 1
[OH+]=CCc1ccncc1>>C=c1cc[n+](=CO)cc1  84 ± 1
CC#CC(C)OC(C)=O>>CC=C=C(C)OC(C)=O  43 ± 1
CC#CC(C)OC(C)=O>>C=CC#CC.CC(=O)O  50 ± 1
CC#CC(C)OC(C)=O>>C=C(O)OC(C)C#CC  74 ± 1
CC#CC(C)OC(C)=O>>C=C=O.CC#CC(C)O  77 ± 1
CC#CC(C)OC(C)=O>>CC1=C=C(C)C(C)(O)O1  99 ± 2
C[C@H](CN)[C@](C)(O)C(C)(O)O>>CC(=O)[C@@](C)(O)[C@H](C)CN.O  43 ± 1
C[C@H](CN)[C@](C)(O)C(C)(O)O>>C/C(CN)=C(\C)C(C)(O)O.O  75 ± 1
C[C@H](CN)[C@](C)(O)C(C)(O)O>>C.CC(CN)C(=O)C(C)(O)O  86 ± 1
C[C@H](CN)[C@](C)(O)C(C)(O)O>>CC(=O)C(C)(O)O.CCCN  94 ± 1
C[C@H](CN)[C@](C)(O)C(C)(O)O>>C.CC(O)(O)C(C)(O)/C=C/N  98 ± 2
C[C@H](CN)[C@](C)(O)C(C)(O)O>>C=N.CCC(C)(O)C(C)(O)O  106 ± 1